Easiest reactions found, calculated (gas phase, electronic energies; relative to separate molecules; products apart, ions in contact; machine-learned potential)

C=CCCN.O=[O+][O-]
1. NCCC1COOO1; barrier 3.2 ± 1.1 kcal/mol   ΔE -56.7 ± 1.2 kcal/mol  ([3+2] cycloaddition)
2. C=CCC(N)OOO; barrier 11.1 ± 2.1 kcal/mol   ΔE -53.5 ± 0.6 kcal/mol  (addition)
3. C=CCC=[NH2+].[O-]OO; barrier 13.5 ± 2.1 kcal/mol   ΔE 6.2 ± 2.1 kcal/mol  (hydrogen transfer between molecules)
4. C=CCCNOOO; barrier 19.3 ± 0.6 kcal/mol   ΔE -16.7 ± 0.6 kcal/mol  (addition)


CC(N)C(=N)F
1. CC(N)C#N.F; barrier 54.1 ± 0.4 kcal/mol   ΔE 5.0 ± 0.4 kcal/mol  (loss of hydrogen fluoride)
2. CC=N.N[C]F; barrier 63.8 ± 0.4 kcal/mol   ΔE 52.0 ± 0.4 kcal/mol
3. CC(N)=C=N.F; barrier 66.0 ± 0.4 kcal/mol   ΔE 33.2 ± 0.4 kcal/mol  (loss of hydrogen fluoride)
4. C[C@H]1N[C@]1(N)F; barrier 75.9 ± 0.4 kcal/mol   ΔE 17.8 ± 0.4 kcal/mol
5. C=CC(=N)F.N; barrier 77.4 ± 0.4 kcal/mol   ΔE 16.0 ± 0.4 kcal/mol  (loss of ammonia)
6. CC(F)C(=N)N; barrier 92.8 ± 0.4 kcal/mol   ΔE -3.4 ± 0.4 kcal/mol


NCOc1ccccc1.O=COO
1. C=N.O=C1C=CC=CC1O.O=CO; barrier 18.3 ± 1.0 kcal/mol   ΔE -23.4 ± 0.9 kcal/mol  (loss of formic acid)
2. O=CO.[O-][NH2+]COc1ccccc1; barrier 18.7 ± 0.9 kcal/mol   ΔE -3.7 ± 0.9 kcal/mol
3. NCOC1=C[C@H]2O[C@H]2C=C1.O=CO; barrier 23.4 ± 0.9 kcal/mol   ΔE -21.0 ± 0.9 kcal/mol
4. NCO[C@]12C=CC=C[C@H]1O2.O=CO; barrier 24.9 ± 0.9 kcal/mol   ΔE -19.0 ± 0.9 kcal/mol